Calculated reactions, lowest barriers found (gas phase, electronic energies; products apart; ±1.1 kcal/mol)

N#Cc1ccc(CC(=O)OC(=O)CO)cc1

| product | barrier (kcal/mol) | reaction energy (kcal/mol) | kind |
|---|---|---|---|
| N#Cc1ccc(C=C=O)cc1.O=C(O)CO | 39 | +21 |  |